Ring closure (ring of 4), calculated barrier and reaction energy (electronic energies, gas phase; closed-shell steps only; machine-learned potential, ±3 kJ/mol)

(barrier, reaction energy; kJ/mol)
C=C=C(C)C1=C2CN2C1 | C=C1C(C)=C2CN3CC123 | 77 | -73
C=CC(=C=O)N(CC)CCF | CCN(CCF)C1=CCC1=O | 98 | -44
C=C=C(N)N=C(C)C | C=C1C(N)=NC1(C)C | 110 | -73
CC(=C=O)C1=CCN1N | CC1=C2C(CN2N)C1=O | 126 | 76
C=C=C(C(C)=O)/C(C)=C/C | C=C1C(C(C)=O)=C(C)C1C | 129 | -37
C=N/C(C=S)=N/SCF | FCSN1CN=C1C=S | 130 | 32
CC(C)=[NH+]CN | CC1(C)NC[NH2+]1 | 132 | 91
C=CC(C)=C=C(C)SS | CC1=CC/C1=C(/C)SS | 150 | -23
C=NCOC(=C)C(=C)CC | C=NCOC1=C(CC)CC1 | 188 | 31
C=C(OC)/C(F)=C/C | COC1=C(F)C(C)C1 | 191 | 45
CC/C(C=N)=C/SN | CCC1=CNC1SN | 223 | 78
C=C(C=N)NCC | CCNC1=CNC1 | 244 | 112